Computed reactions and their energies (gas phase, no zero-point energy; reactants and products apart; machine-learned potential, ±0.8 kcal/mol)

NB1C[CH:2]1C=[CH2:1].NC[C:3](CF)=[O:4]>>NC[C:3](CF)([CH2:1]/C=[C:2]1/CB1N)[OH:4]
broken C2-H5; formed C1-C3, H5-O4
ΔE -10.4 kcal/mol

NB1CC1[CH:2]=[CH2:1].NCC(=[O:3])[CH2:4]F>>NC/C([O:3][C@@H:2]([C@@H]1CB1N)[CH3:1])=[CH:4]\F
broken C4-H5; formed C1-H5, C2-O3
ΔE -4.1 kcal/mol

NB1CC1[CH:2]=[CH2:1].O=C(CF)C[NH2:3]>>NB1C[C@@H]1[C@@H:2]([CH3:1])[NH:3]CC(=O)CF
broken N3-H4; formed C1-H4, C2-N3
ΔE -18.2 kcal/mol

C=C=C(C(C)(C)OC)[CH:1]([OH:2])[F:3]>>C=C=C(C(C)(C)OC)[CH:1]=[O:2].[FH:3]
broken C1-F3, O2-H4; formed F3-H4
ΔE 9.9 kcal/mol

C=[C:1]=C(C(O)F)[C:2](C)(C)[O:3][CH3:4]>>C=[CH:1]C(C(O)F)=[C:2](C)C.[O:3]=[CH2:4]
broken C2-O3, C4-H5; formed C1-H5
ΔE 2.2 kcal/mol

C=C=C(C(O)F)[C:1](C)([CH3:2])[O:3]C>>C=C=C(C(O)F)[C:1](C)=[CH2:2].C[OH:3]
broken C1-O3, C2-H4; formed O3-H4
ΔE 18.4 kcal/mol

C=C=[C:1](C(C)(C)OC)[CH:2](F)[OH:3]>>C=C=[CH:1]C(C)(C)OC.F[CH:2]=[O:3]
broken C1-C2, O3-H4; formed C1-H4
ΔE 10.7 kcal/mol

COC(C)(C)C(=[C:2]=[CH2:1])[CH:3](F)[OH:4]>>COC(C)(C)C1=[C:2]([CH2:1][OH:4])[CH:3]1F
broken C3-O4; formed C1-O4, C2-C3
ΔE 20.9 kcal/mol

C=NC(C)C[SH:3].O=CC[C:1]1=[N:2]C1>>C=N[C@H](C)C[S:3][C@:1]1(CC=O)C[NH:2]1
broken S3-H4; formed C1-S3, N2-H4
ΔE -28.5 kcal/mol

C=NC(C)C[SH:5].O=[CH:1][CH2:2][C:3]1=N[CH2:4]1>>C=NC(C)C[S:5][CH:1]=O.N(=[C:3]=[CH2:2])[CH3:4]
broken C1-C2, C3-C4, S5-H6; formed C1-S5, C4-H6
ΔE -15.2 kcal/mol

C=NC(C)C[SH:3].O=CC[C:1]1=N[CH2:2]1>>C=N[C@H](C)C[S:3][C@@:1]1(CC=O)N=[CH:2]1.[H:4][H:5]
broken C2-H4, S3-H5; formed C1-S3, H4-H5
ΔE 15.3 kcal/mol

N/C(=N/O)[C:4]#C[O:3][CH2:2][CH3:1]>>N/C(=N/O)[CH:4]=C=[O:3].[CH2:1]=[CH2:2]
broken C1-H5, C2-O3; formed C4-H5
ΔE -15.4 kcal/mol

CCO[C:1]#C/C(N)=N\[OH:2]>>CCO[CH:1]=C=C(N)N=[O:2]
broken O2-H3; formed C1-H3
ΔE 11.5 kcal/mol

CCOC#C/C([NH2:1])=[N:2]\O>>CCOC#CC(=[NH:1])[NH:2]O
broken N1-H3; formed N2-H3
ΔE 6.2 kcal/mol

CCOC#C/C(N)=[N:1]\[OH:2]>>CCOC#C/C(N)=[NH+:1]\[O-:2]
broken O2-H3; formed N1-H3
ΔE 13.4 kcal/mol